Reactions found by calculation (gas phase, no zero-point energy; relative to separate molecules; products apart, ions in contact; closed-shell steps only; machine-learned potential)

reactant: CCC(C)C1=C(C)C=C[NH:1][O:2]1
product: CCC(C)C(/C(C)=C\C=[NH:1])=[O:2]
bonds: broken N1-O2
reaction energy: -37.7 ± 0.8 kcal/mol
barrier: 14.8 ± 0.8 kcal/mol

reactant: CCC[C:3](CN)([N:2](O)C=[CH2:1])[OH:4]
product: CCC[C:3](CN)=[O:4].O/[N:2]=C/[CH3:1]
bonds: broken N2-C3, O4-H5; formed C1-H5
reaction energy: -3.7 ± 0.8 kcal/mol
barrier: 35.4 ± 0.8 kcal/mol

reactant: CCCC(O)(CN)[N:2](C=[CH2:1])[OH:3]
product: CCCC(O)(CN)/[N:2]=C/[CH2:1][OH:3]
bonds: broken N2-O3; formed C1-O3
reaction energy: -41.0 ± 0.8 kcal/mol
barrier: 52.6 ± 0.8 kcal/mol

reactant: C=C(CC)[CH2:1][C:2](C)(C)[NH2:3]
product: C=C(CC)[CH:1]=[C:2](C)C.[NH3:3]
bonds: broken C1-H4, C2-N3; formed N3-H4
reaction energy: +14.6 ± 0.6 kcal/mol
barrier: 69.0 ± 0.6 kcal/mol

reactant: C=C(CC)C[C:1](C)([CH3:2])[NH2:3]
product: C=C(CC)C[C:1](C)=[CH2:2].[NH3:3]
bonds: broken C1-N3, C2-H4; formed N3-H4
reaction energy: +15.6 ± 0.6 kcal/mol
barrier: 74.3 ± 0.7 kcal/mol

reactant: C=C(CC)C[C:1](C)([CH3:2])[NH2:3]
product: C=C(CC)C[C:1](C)=[NH:3].[CH4:2]
bonds: broken C1-C2, N3-H4; formed C2-H4
reaction energy: +12.6 ± 0.6 kcal/mol
barrier: 84.0 ± 2.1 kcal/mol

reactant: C=C(CC)[CH2:1][C:2](C)(C)[NH2:3]
product: C=C(CC)[CH3:1].C[C:2](C)=[NH:3]
bonds: broken C1-C2, N3-H4; formed C1-H4
reaction energy: +14.8 ± 0.6 kcal/mol
barrier: 93.9 ± 0.6 kcal/mol

reactant: C=C[C@@:1]12C[C@:4]1(OC)[O:3][CH2:2]2
product: C=C[C:1](C[C:4](OC)=[O:3])=[CH2:2]
bonds: broken C1-C4, C2-O3
reaction energy: -54.9 ± 0.4 kcal/mol
barrier: 20.0 ± 0.4 kcal/mol

reactant: C=C[C@:1]12CO[C@@:2]1(OC)[CH2:3]2
product: C=C[C:1]1=[CH:3][CH:2](OC)OC1
bonds: broken C1-C2, C3-H4; formed C2-H4
reaction energy: -36.6 ± 0.4 kcal/mol
barrier: 36.1 ± 0.4 kcal/mol

reactant: C=C[C@]12C[O:1][C@@:2]1(OC)[CH2:3]2
product: C=CC1(C[OH:1])[C:2](OC)=[CH:3]1
bonds: broken O1-C2, C3-H4; formed O1-H4
reaction energy: +13.1 ± 0.4 kcal/mol
barrier: 60.0 ± 0.4 kcal/mol

reactant: C=C[C@@:1]12C[C@:4]1(OC)[O:3][CH2:2]2
product: C=C[C:1]1=[C:4](OC)C1.[CH2:2]=[O:3]
bonds: broken C1-C2, O3-C4
reaction energy: +29.0 ± 0.4 kcal/mol
barrier: 60.5 ± 0.4 kcal/mol

reactant: N[C@H:1]1C2=C(Br)N[C@@H:2]21
product: N/[CH:1]=C1/C(Br)=[NH+][CH-:2]1
bonds: broken C1-C2
reaction energy: -24.6 ± 0.6 kcal/mol
barrier: 4.8 ± 0.5 kcal/mol

reactant: BrC1=[C:3]2[C@H](N1)[C@H:2]2[NH2:1]
product: BrC1=[CH:3]C([CH:2]=[NH:1])N1
bonds: broken N1-H4, C2-C3; formed C3-H4
reaction energy: -52.7 ± 0.5 kcal/mol
barrier: 14.3 ± 0.6 kcal/mol

reactant: N[C@H]1C2=C(Br)[NH:1][C@@H:2]21
product: NC1C(C(Br)=[NH:1])=[CH:2]1
bonds: broken N1-C2
reaction energy: -38.6 ± 0.5 kcal/mol
barrier: 21.1 ± 0.5 kcal/mol

reactant: N[C@H]1[C:1]2=[C:2](Br)[NH:3][C@H:4]12
product: NC([C:1]#[C:2]Br)[CH:4]=[NH:3]
bonds: broken C1-C4, C2-N3
reaction energy: -42.5 ± 0.5 kcal/mol
barrier: 23.1 ± 0.5 kcal/mol

reactant: N[C@H:1]1[C:2]2=C(Br)N[C@H:3]12
product: N/[CH:1]=[C:3]1/NC(Br)=[CH:2]1
bonds: broken C1-C2, C3-H4; formed C2-H4
reaction energy: -49.6 ± 0.5 kcal/mol
barrier: 27.7 ± 0.5 kcal/mol

reactant: N1[C@@H]2O[C:2](=[CH2:1])[C@H]12.O/[C:4](P)=C(\F)[OH:3]
product: O[C@:4](P)(C(F)=[O:3])[C@:2]1([CH3:1])O[C@H]2N[C@H]21
bonds: broken O3-H5; formed C1-H5, C2-C4
reaction energy: -45.5 ± 0.8 kcal/mol
barrier: 23.9 ± 0.8 kcal/mol

reactant: N1[C@H]2O[C:2](=[CH2:1])[C@@H]12.O/[C:3](F)=C(\P)[OH:4]
product: O[C@@:3](F)(C(P)=[O:4])[CH2:1][C@@H:2]1O[C@@H]2N[C@@H]21
bonds: broken O4-H5; formed C1-C3, C2-H5
reaction energy: -39.9 ± 0.8 kcal/mol
barrier: 37.5 ± 0.8 kcal/mol

reactant: C[C@H](N)[C@@:2](CN)([NH:1]C)[F:3]
product: CC(N)/[C:2](CN)=[N:1]\C.[FH:3]
bonds: broken N1-H4, C2-F3; formed F3-H4
reaction energy: +20.7 ± 0.6 kcal/mol
barrier: 32.9 ± 0.6 kcal/mol

reactant: CN[C@@:1](CN)([F:2])[C@H:3](C)N
product: CN/[C:1](CN)=[C:3](/C)N.[FH:2]
bonds: broken C1-F2, C3-H4; formed F2-H4
reaction energy: +16.8 ± 0.6 kcal/mol
barrier: 39.6 ± 0.6 kcal/mol

reactant: C[NH:1][C@@:2](CN)([F:3])[C@H:4](C)N
product: C[NH2+:1]/[C:2](CN)=[C:4](\C)N.[F-:3]
bonds: broken C2-F3, C4-H5; formed N1-H5
reaction energy: +36.3 ± 0.6 kcal/mol
barrier: 77.4 ± 0.6 kcal/mol

reactant: C[C@H](N)[C@@](F)(C[NH2:3])[NH:2][CH3:1]
product: C[C@H](N)[C@@](F)(C[NH:3][CH3:1])[NH2:2]
bonds: broken C1-N2, N3-H4; formed C1-N3, N2-H4
reaction energy: +2.6 ± 0.6 kcal/mol
barrier: 93.0 ± 0.6 kcal/mol

reactant: CC[C:1]1=N[CH2:2][C@H]1[C@@H](OC)[N:3]=[O:4]
product: CC[C@:1]12N=[CH:2][C@H]1[C@@H](OC)[NH:3][O:4]2
bonds: broken C2-H5; formed C1-O4, N3-H5
reaction energy: -16.7 ± 0.8 kcal/mol
barrier: 30.6 ± 0.8 kcal/mol

reactant: CCC1=N[CH2:1][C@H:2]1[C@H](N=O)OC
product: CC/C(N=[CH2:1])=[CH:2]\C(N=O)OC
bonds: broken C1-C2
reaction energy: +0.4 ± 0.8 kcal/mol
barrier: 37.0 ± 0.8 kcal/mol

reactant: CCC1=N[CH2:1][C@H:2]1[C@H](N=O)OC
product: CC/C(N=[CH2:1])=[CH:2]/C(N=O)OC
bonds: broken C1-C2
reaction energy: -0.2 ± 0.8 kcal/mol
barrier: 38.9 ± 0.8 kcal/mol

reactant: CC[C:1]1=N[CH2:2][C@H]1[C@@H](OC)[N:3]=[O:4]
product: CC[C@:1]12N=[CH:2][C@H]1[C@@H](OC)[N:3]2[OH:4]
bonds: broken C2-H5; formed C1-N3, O4-H5
reaction energy: +2.9 ± 0.8 kcal/mol
barrier: 43.3 ± 0.8 kcal/mol

reactant: CC[C:1]1=[N:2][CH2:3][C@H:4]1[C@H](N=O)OC
product: CC[C:1]#[N:2].COC(N=O)[CH:4]=[CH2:3]
bonds: broken C1-C4, N2-C3
reaction energy: +0.5 ± 0.8 kcal/mol
barrier: 74.7 ± 0.8 kcal/mol